Computed reactant, transition state and product (gas phase, no zero-point energy; from a machine-learned potential, ±0.06 eV)

N=c1o[nH]c(CN=S)c1CO → N=C1O[NH+]=C2CN([S-])C12CO (ring closure (ring of 4))

Start (Å)
N -3.004 -0.561 -0.264
C -1.956 0.095 -0.001
O -1.935 1.461 0.245
N -0.609 1.824 0.626
C 0.163 0.665 0.457
C 1.638 0.771 0.669
N 2.318 0.297 -0.544
S 3.294 1.289 -1.261
C -0.593 -0.396 0.137
C -0.173 -1.815 -0.076
O 0.505 -2.012 -1.303
H -3.821 0.041 -0.298
H -0.343 2.582 0.004
H 1.941 0.094 1.471
H 1.928 1.791 0.929
H -1.064 -2.436 -0.108
H 0.445 -2.143 0.766
H 1.281 -1.441 -1.293

Saddle point (Å), 1.32 eV above the start
N -2.192 -0.207 -1.460
C -1.448 0.328 -0.599
O -1.576 1.612 -0.120
N -0.500 1.882 0.799
C 0.069 0.675 1.099
C 1.538 0.540 1.113
N 1.320 0.264 -0.371
S 1.420 1.610 -1.323
C -0.336 -0.309 0.138
C -0.197 -1.801 0.242
O 0.266 -2.369 -0.954
H -2.890 0.447 -1.806
H 0.196 2.441 0.204
H 1.922 -0.336 1.620
H 2.120 1.438 1.295
H -1.179 -2.229 0.437
H 0.458 -2.038 1.086
H 1.020 -1.843 -1.242

Product (Å), 1.24 eV from the start
N -2.102 -0.171 -1.525
C -1.379 0.357 -0.644
O -1.599 1.589 -0.065
N -0.506 1.890 0.825
C 0.054 0.693 1.159
C 1.529 0.538 1.134
N 1.197 0.250 -0.326
S 1.304 1.598 -1.322
C -0.227 -0.277 0.070
C -0.195 -1.778 0.234
O 0.259 -2.412 -0.931
H -2.852 0.456 -1.812
H 0.195 2.412 0.159
H 1.912 -0.341 1.638
H 2.146 1.421 1.263
H -1.205 -2.134 0.423
H 0.429 -2.027 1.099
H 1.054 -1.958 -1.223

Bond lengths, start to saddle to product (Å; atoms in order): N7-C9 3.07, 1.82, 1.57


CNCOC(CF)PC → C/P=C\CF.CNCO

Start (Å)
C -2.518 -0.159 1.531
N -2.447 0.277 0.144
C -1.259 1.007 -0.160
O -0.215 0.057 -0.339
C 1.070 0.638 -0.442
C 1.798 0.559 0.880
F 1.143 1.327 1.836
P 2.086 -0.188 -1.769
C 1.725 -1.952 -1.393
H -3.469 -0.657 1.705
H -2.410 0.664 2.247
H -1.721 -0.876 1.716
H -3.259 0.818 -0.112
H -0.958 1.700 0.638
H -1.411 1.567 -1.088
H 0.996 1.691 -0.737
H 2.816 0.938 0.789
H 1.810 -0.468 1.244
H 1.109 -0.007 -2.769
H 2.337 -2.276 -0.552
H 2.010 -2.553 -2.256
H 0.675 -2.113 -1.165

Saddle point (Å), 2.22 eV above the start
C -2.967 -0.149 0.919
N -2.490 0.456 -0.315
C -1.254 1.130 -0.216
O -0.190 0.130 -0.338
C 1.279 0.663 -0.329
C 1.832 0.379 1.027
F 1.100 1.060 2.004
P 1.915 -0.181 -1.837
C 2.298 -1.859 -1.107
H -3.923 -0.629 0.735
H -3.080 0.571 1.735
H -2.261 -0.915 1.232
H -3.185 1.017 -0.779
H -1.054 1.607 0.747
H -1.141 1.844 -1.031
H 1.189 1.736 -0.501
H 2.862 0.728 1.079
H 1.784 -0.680 1.263
H 0.031 -0.246 -1.366
H 3.228 -1.864 -0.537
H 2.433 -2.536 -1.949
H 1.499 -2.265 -0.486

Product (Å), 0.34 eV from the start
C -3.362 -0.540 1.132
N -2.769 0.093 -0.038
C -1.351 0.303 0.084
O -0.654 -0.905 -0.164
C 2.143 1.329 -0.856
C 2.012 1.068 0.604
F 1.193 2.035 1.186
P 2.474 0.246 -2.081
C 2.623 -1.362 -1.188
H -4.425 -0.698 0.965
H -3.231 0.046 2.048
H -2.896 -1.511 1.281
H -3.229 0.968 -0.246
H -1.039 0.608 1.087
H -1.054 1.078 -0.626
H 2.028 2.369 -1.143
H 2.980 1.129 1.106
H 1.562 0.096 0.802
H -1.055 -1.275 -0.957
H 3.473 -1.356 -0.508
H 2.776 -2.156 -1.915
H 1.713 -1.569 -0.623

Bond lengths, start to saddle to product (Å; atoms in order): O4-C5 1.41, 1.56, 3.65; P8-H19 1.41, 1.94, 4.00; O4-H19 2.77, 1.12, 0.96